Loss of water: 14 computed examples (gas phase, no zero-point energy; products apart; closed-shell steps only)

(barrier, reaction energy; kJ/mol)
C=NC(O)(/C=C\N)CC>>C=N/C(=C\C=N)CC.O  171 ± 3  55 ± 3
CC(=O)CC(N)(O)ON>>CC(=O)CC(=[NH2+])O[NH-].O  212 ± 3  169 ± 3
C[C@H](N(O)CCl)[Si@H](C)S>>C/C(=N\CCl)[SiH](C)S.O  248 ± 3  -83 ± 3
C=CC[C@](N)(O)S[C@H](C)OC>>C=CCC(=N)SC(C)OC.O  252 ± 3  40 ± 3
C[C@H](O)[C@@H]1OCC[C@@H]1NO>>C[C@H](O)[C@@H]1OCCC1=N.O  263 ± 3  -119 ± 3
C/C=C1\CCCC1(C)O>>C/C=C1\CCC=C1C.O  271 ± 2  33 ± 2
C[C@]1(C#N)CS[C@H](O)C1>>CC1(C#N)C=CSC1.O  278 ± 3  53 ± 3
C#CN(C)CC(C)O>>C#CN(C)CC=C.O  301 ± 2  71 ± 2
CC(O)C(C=O)C=O>>C=CC(C=O)C=O.O  307 ± 1  76 ± 1
C[C@H](O)[C@@H](O)CCN>>CC(O)/C=C\CN.O  310 ± 2  88 ± 2
C=C(O)[Si@]1(C)O[C@H]1O>>C#C[Si@]1(C)O[C@H]1O.O  325 ± 2  93 ± 2
OC1(P)CC1>>O.PC1=CC1  348 ± 1  143 ± 1
CC(C)(N)C/C(O)=C\O>>CC(C)(N)C=C=CO.O  363 ± 3  128 ± 3
CSCS[C@H]1CCC[C@H](O)S1>>CSCS[C@H]1C[C@H]2C[C@H]2S1.O  416 ± 9  99 ± 3